Calculated start, saddle point and product (gas phase, electronic energies; ±2 kJ/mol)

CCCC(F)=C=O → C[C@@H]1C[C@@]1(F)C=O

14
reactant, positions in Å
C 1.56 -0.55 0.20
C 0.48 -0.28 -0.84
C -0.47 0.85 -0.45
C -1.39 0.49 0.66
F -2.17 1.48 1.17
C -1.54 -0.72 1.16
O -1.62 -1.81 1.58
H 1.13 -0.84 1.16
H 2.17 0.33 0.37
H 2.21 -1.36 -0.12
H -0.10 -1.18 -1.04
H 0.95 -0.01 -1.78
H -1.06 1.16 -1.32
H 0.11 1.73 -0.14

14
transition state, 201 kJ/mol above the reactant
C 1.62 -0.29 0.31
C 0.54 -0.05 -0.68
C -0.47 1.02 -0.47
C -1.35 0.28 0.48
F -2.05 0.92 1.42
C -1.26 -1.10 0.40
O -1.53 -2.07 1.07
H 1.39 0.20 1.26
H 2.57 0.10 -0.07
H 1.76 -1.35 0.50
H -0.70 -1.21 -0.64
H 0.71 -0.42 -1.69
H -0.96 1.40 -1.37
H -0.02 1.85 0.07

14
product, -29 kJ/mol relative to the reactant
C 1.76 0.23 0.60
C 0.60 -0.07 -0.30
C -0.47 0.96 -0.53
C -0.77 -0.24 0.33
F -0.87 -0.04 1.66
C -1.66 -1.29 -0.20
O -2.42 -1.94 0.47
H 1.46 0.89 1.41
H 2.55 0.73 0.03
H 2.17 -0.68 1.04
H -1.57 -1.44 -1.29
H 0.80 -0.74 -1.12
H -0.95 1.03 -1.50
H -0.38 1.89 0.02

Changing bonds at start, saddle and product (Å; atoms numbered as listed): C2–H11 1.09, 1.70, 2.75; C2–C4 2.52, 2.25, 1.51; C6–H11 2.67, 1.18, 1.11


C=C([SiH3])N(O)OC → CO/[N+]([O-])=C(/C)[SiH3] ([1,4] hydrogen shift)

16
reactant, positions in Å
C -2.24 -0.49 0.28
C -0.90 -0.46 0.25
Si 0.19 -1.33 1.50
N -0.20 0.20 -0.80
O -0.94 1.23 -1.38
O 0.94 0.78 -0.17
C 1.96 0.92 -1.16
H -2.74 -1.05 1.05
H -2.84 0.02 -0.46
H 1.28 -2.05 0.81
H 0.76 -0.39 2.47
H -0.67 -2.30 2.21
H -1.25 1.77 -0.64
H 1.63 1.59 -1.95
H 2.23 -0.05 -1.57
H 2.81 1.36 -0.63

16
transition state, 141 kJ/mol above the reactant
C -2.17 -0.23 0.18
C -0.77 -0.44 0.27
Si 0.20 -1.34 1.60
N -0.12 0.35 -0.59
O -0.88 1.26 -1.16
O 1.15 0.76 -0.16
C 1.98 0.97 -1.31
H -2.76 -0.63 1.00
H -2.64 -0.35 -0.79
H 1.26 -2.14 0.97
H 0.78 -0.38 2.55
H -0.76 -2.22 2.29
H -1.84 1.07 -0.34
H 1.54 1.73 -1.95
H 2.11 0.04 -1.85
H 2.93 1.31 -0.90

16
product, -43 kJ/mol relative to the reactant
C -2.25 -0.25 0.14
C -0.77 -0.18 0.34
Si 0.24 -1.12 1.59
N -0.14 0.62 -0.48
O -0.58 1.30 -1.41
O 1.25 0.74 -0.16
C 2.03 0.88 -1.35
H -2.71 -0.88 0.90
H -2.49 -0.64 -0.85
H 1.23 -1.99 0.92
H 0.92 -0.23 2.54
H -0.73 -1.97 2.31
H -2.69 0.75 0.19
H 1.69 1.73 -1.93
H 1.98 -0.03 -1.95
H 3.04 1.04 -0.99

Changing bonds at start, saddle and product (Å; atoms numbered as listed): O5–H13 0.97, 1.28, 2.71; C1–H13 2.63, 1.44, 1.09